[R][SiH2]Cl with acetic acid: calculated barriers for 8 substituents R (electronic energies, gas phase; reactants and products apart; lowest routes found; machine-learned potential, ±2 kJ/mol)

R = chloro: CC(=O)O.Cl[SiH2]Cl → CC=O.O[SiH](Cl)Cl

barrier, reaction energy (kJ/mol)
- methyl  168  -80
- isopropyl  171  -78
- 2-oxopropyl  184  -91
- fluoro  157  -91
- trifluoromethyl  167  -79
- H  167  -72
- chloro  166  -83
- trifluoromethoxy  159  -90